Computed reactant, transition state and product (electronic energies, gas phase; ±9 kJ/mol)

NC1(N)CC=C=N1 → N#CCCC(=N)N

Reactant (Å):
N -0.040 0.433 -1.558
C 0.151 0.497 -0.141
N -0.265 1.764 0.303
C -0.517 -0.661 0.737
C 0.470 -1.778 0.477
C 1.618 -1.075 0.298
N 1.646 0.183 0.201
H 0.238 -0.472 -1.912
H -1.015 0.586 -1.778
H 0.146 2.498 -0.257
H -0.047 1.909 1.279
H -1.537 -0.897 0.433
H -0.534 -0.316 1.773
H 0.255 -2.799 0.218

Transition state (Å), 11 kJ/mol above it:
N -0.206 0.346 -1.564
C -0.059 0.517 -0.185
N -0.490 1.730 0.234
C -0.401 -0.677 0.800
C 0.682 -1.697 0.525
C 1.685 -0.838 0.246
N 1.815 0.367 0.102
H 0.104 -0.577 -1.838
H -1.164 0.492 -1.852
H -0.269 2.500 -0.376
H -0.355 1.921 1.212
H -1.416 -1.037 0.620
H -0.358 -0.258 1.810
H 0.550 -2.707 0.189

Product (Å), at -322 kJ/mol:
N -0.480 0.518 -1.547
C -0.692 0.589 -0.293
N -1.363 1.594 0.374
C -0.282 -0.566 0.588
C 0.822 -1.406 -0.044
C 2.096 -0.685 -0.063
N 3.095 -0.107 -0.036
H 0.550 -1.650 -1.068
H -0.819 1.344 -2.035
H -1.502 2.452 -0.132
H -1.142 1.723 1.345
H -1.160 -1.192 0.751
H 0.034 -0.199 1.566
H 0.964 -2.329 0.516

Bond lengths, start to saddle to product (Å; atoms in order): N1–H8 1.01, 1.01, 2.45; C2–N7 1.56, 1.90, 3.86; C5–H8 2.73, 2.68, 1.09